Calculated reactions (gas phase, electronic energies; ±0.7 kcal/mol)

C#C/[CH:1]=C\C(S)=[CH:2]\C>>C#C[C@@H:1]1C=C(S)[C@@H:2]1C
formed C1-C2
barrier 42 kcal/mol

* * *

C=C1[C@H](C)[CH2:4][B:1]1[C@@H:2](C)[F:3]>>C=C1[C@H](C)[CH2:4][C@@H:2](C)[B:1]1[F:3]
broken B1-C4, C2-F3; formed B1-F3, C2-C4
barrier 24 kcal/mol

C=C1[B:1]([C@@H](C)F)[CH2:2][C@H:3]1C>>C=C([BH:1]C(C)F)[C:3](C)=[CH2:2]
broken B1-C2, C3-H4; formed B1-H4
barrier 43 kcal/mol

C=[C:1]1[C@H](C)C[B:2]1[C@@H:3](C)F>>C=[CH:1]C(C)C/[B:2]=[C:3](\C)F
broken C1-B2, C3-H4; formed C1-H4
barrier 44 kcal/mol

C=C1[C@H](C)[CH2:3][B:1]1[C@@H:2](C)F>>C=C(C(C)[CH3:3])/[B:1]=[C:2](\C)F
broken B1-C3, C2-H4; formed C3-H4
barrier 47 kcal/mol

C=[C:1]1B([C@@H](C)F)C[C@H:2]1[CH3:3]>>C=[CH:1]B(C[CH:2]=[CH2:3])C(C)F
broken C1-C2, C3-H4; formed C1-H4
barrier 49 kcal/mol